Addition, calculated barrier and reaction energy (gas phase, electronic energies; relative to the pair in contact; closed-shell steps only; machine-learned potential)

(barrier, reaction energy; kJ/mol)
- CC(C)CC(=O)C=O.[Cl-] → CC(C)CC(O)(Cl)[C-]=O: 251 ± 3, +217 ± 3
- C=[N+]([O-])[O-].CC(=O)O/C=C\[N+](=O)[O-] → C=[N+]([O-])OC(C=[N+]([O-])[O-])OC(C)=O: 44 ± 4, -7 ± 4
- CC(C)CC(=O)C=O.[Cl-] → CC(C)/C=C(\[O-])C(O)Cl: 176 ± 3, +91 ± 3
- O.[C-]#CC#C → [CH-]=C=C=CO: 136 ± 1, +9 ± 1
- O.[C-]#CC#C → C#C/C=[C-]/O: 269 ± 1, +39 ± 1
- CC(C)CC(=O)C=O.[Cl-] → CC(C)C/C([O-])=C(\O)Cl: 359 ± 3, +165 ± 3